Isomers by computed energy, kcal/mol (electronic energies, gas phase; best shapes found; ±0.7 kcal/mol)

isomer,energy
CCC[C@H](C)[C@@H]1C=NCS1,0
CCC[C@H](C)[C@@H]1[C]NCS1,34
CCC[C@H](C)[C@H]1[C]NCS1,34
CCCC(C)C#CNCS,40
CCCC(C)C#C[NH2+]C[S-],72